Computed reactions, easiest found (electronic energies, gas phase; reactants and products apart; closed-shell steps only; from a machine-learned potential)

{
  "reactant": "CCC1=C(CN)CC(O)C1",
  "reactions_kj_mol": [
    {
      "product": "CCC1=C(CN)CC=C1.O",
      "barrier": 278,
      "reaction_energy": 39,
      "error": 3,
      "type": "loss of water"
    },
    {
      "product": "C=C(CC)C(CN)CC=O",
      "barrier": 302,
      "reaction_energy": 47,
      "error": 3
    },
    {
      "product": "C=C(CN)C(CC)CC=O",
      "barrier": 303,
      "reaction_energy": 43,
      "error": 3
    },
    {
      "product": "CC/C(CC=O)=C(/C)CN",
      "barrier": 355,
      "reaction_energy": 41,
      "error": 3
    },
    {
      "product": "CC/C(C)=C(\\CN)CC=O",
      "barrier": 358,
      "reaction_energy": 37,
      "error": 3
    },
    {
      "product": "CC[C@]12C[C@H](C[C@@H]1CN)O2",
      "barrier": 365,
      "reaction_energy": 75,
      "error": 3
    },
    {
      "product": "C=N.CCC1=CCC(O)C1",
      "barrier": 439,
      "reaction_energy": 98,
      "error": 3
    }
  ]
}

* * *

{
  "reactant": "C=C1B/C(=C\\N)C(O)C=C1",
  "reactions_kj_mol": [
    {
      "product": "C=C1B[C@H](C=N)[C@@H](O)C=C1",
      "barrier": 212,
      "reaction_energy": 46,
      "error": 3,
      "type": "[1,3] hydrogen shift"
    },
    {
      "product": "C=C(B/C=C\\N)/C=C\\C=O",
      "barrier": 288,
      "reaction_energy": 54,
      "error": 3
    },
    {
      "product": "C[C@]12B/C(=C\\N)[C@H](C=C1)O2",
      "barrier": 298,
      "reaction_energy": 69,
      "error": 3
    }
  ]
}

* * *

{
  "reactant": "COC(CF)OCC(C)C",
  "reactions_kj_mol": [
    {
      "product": "C=C(OC)OCC(C)C.F",
      "barrier": 300,
      "reaction_energy": 26,
      "error": 3,
      "type": "loss of hydrogen fluoride"
    },
    {
      "product": "CC(C)CO.CO/C=C\\F",
      "barrier": 308,
      "reaction_energy": 101,
      "error": 3
    },
    {
      "product": "C.CC(C)COC(=O)CF",
      "barrier": 380,
      "reaction_energy": -70,
      "error": 9,
      "type": "loss of methane"
    },
    {
      "product": "CO[C@H](CF)C[C@@H](C)CO",
      "barrier": 443,
      "reaction_energy": 0,
      "error": 3
    }
  ]
}

* * *

{
  "reactant": "C=C1NC1(O)F.[C-]#[N+]NC=N",
  "reactions_kj_mol": [
    {
      "product": "C=C1NC1(F)O[C]NNC=N",
      "barrier": 218,
      "reaction_energy": -16,
      "error": 3,
      "type": "addition"
    }
  ]
}

* * *

{
  "reactant": "CP(C=N)C(O)N=C=O",
  "reactions_kj_mol": [
    {
      "product": "C/P=C/N.O=C=NC=O",
      "barrier": 87,
      "reaction_energy": 49,
      "error": 3
    },
    {
      "product": "CP(C=N)C=O.N#CO",
      "barrier": 177,
      "reaction_energy": 160,
      "error": 3
    },
    {
      "product": "CP1CNC(=O)N=C1O",
      "barrier": 200,
      "reaction_energy": -92,
      "error": 3
    },
    {
      "product": "CP=C=N.O=C/N=C/O",
      "barrier": 242,
      "reaction_energy": 129,
      "error": 3
    }
  ]
}

* * *

{
  "reactant": "CC1=CNOC(C)(C)C1",
  "reactions_kj_mol": [
    {
      "product": "C=C(C)C=N.CC(C)=O",
      "barrier": 124,
      "reaction_energy": -66,
      "error": 3,
      "type": "retro-[4+2] cycloaddition"
    },
    {
      "product": "CCC(=O)C/C(C)=C\\N",
      "barrier": 310,
      "reaction_energy": -145,
      "error": 9
    },
    {
      "product": "CC(=C=[NH2+])CC(C)(C)[O-]",
      "barrier": 340,
      "reaction_energy": 196,
      "error": 3
    }
  ]
}